Lowest calculated barriers found (gas phase, electronic energies; products apart; closed-shell steps only; from a machine-learned potential)

Start: N#C[C@@H]1NC(=O)[C@H]1c1ccc(Cl)cc1

| product | barrier (kJ/mol) | reaction energy (kJ/mol) | kind |
|---|---|---|---|
| N#CC=N.O=C=Cc1ccc(Cl)cc1 | 254 ± 4 | 147 ± 4 | retro-[2+2] cycloaddition |
| N#C[C@@H]1N=C(O)[C@H]1c1ccc(Cl)cc1 | 266 ± 4 | 59 ± 4 | [1,3] hydrogen shift |
| N#CC(Cc1ccc(Cl)cc1)N=C=O | 403 ± 4 | -28 ± 4 |  |
| N#C[C@H]1[C@H](c2ccc(Cl)cc2)N1C=O | 418 ± 9 | 85 ± 4 |  |